Isomers, calculated energies in kJ/mol (electronic energies, gas phase; best shapes found; machine-learned potential)

| isomer | energy |
|---|---|
| C[C@@H]1OCC[C@@]1(C)F | 0 |
| C=C(C)COC(C)F | 54 ± 2 |
| C=CC(C)(CO)CF | 74 ± 2 |
| C[C@@H]1OC[C@@]1(C)CF | 93 ± 2 |

| isomer | energy |
|---|---|
| CC1CCOC1=O | 0 |
| O=CC1CCOC1 | 112 ± 1 |
| COCCC=C=O | 184 ± 1 |
| CO[C@@H]1C[C@H]1C=O | 201 ± 1 |
| CO[C@@H]1C[C@@H]1C=O | 206 ± 1 |
| COC1CC=C1O | 234 ± 1 |
| COCCC#CO | 310 ± 1 |

| isomer | energy |
|---|---|
| C/C=C(\C)C(C)(O)C(C)=O | 0 |
| C=C1[C@@H](C)O[C@H](C)[C@@]1(C)O | 22 ± 2 |
| C=C(O)C(C)(O)/C(C)=C/C | 59 ± 2 |
| C/C=C(\C)[C@@]1(C)O[C@]1(C)O | 72 ± 2 |

| isomer | energy |
|---|---|
| O=C1CSC1CCNO | 0 |
| C=C(O)C(=S)CCNO | 26 ± 3 |
| CSC(=C=O)CCNO | 40 ± 3 |
| ONCCC1=C(O)CS1 | 60 ± 3 |

| isomer | energy |
|---|---|
| CS(=O)(=O)C1COC1=O | 0 |
| CS(=O)(=O)C(=C=O)CO | 47 ± 3 |
| CS(=O)(O)=C1COC1=O | 168 ± 3 |
| C=S1(=O)OC(=O)C1CO | 194 ± 3 |
| CS(=O)(=C=C=O)OCO | 195 ± 3 |
| CS(=O)(O)=C1C(=O)C1O | 317 ± 3 |

| isomer | energy |
|---|---|
| CC1=CC(=O)/C(=C(\C)O)C1 | 0 |
| C=C1CC(=O)/C(=C(/C)O)C1 | 6 ± 2 |
| C=C(C)CC(=C=O)C(C)=O | 76 ± 2 |
| CC(=O)[C@@]12C[C@]1(C)CC2=O | 96 ± 2 |
| C=C(C)C/C(C=O)=C1/CO1 | 230 ± 2 |
| C=C(C)COC#CC(C)=O | 266 ± 2 |

| isomer | energy |
|---|---|
| C#C/C=C1/C=COC(N)S1 | 0 |
| C#C/C=C(/CC=O)SC=N | 45 ± 3 |
| C#C/C=C(/C=C\O)SC=N | 47 ± 3 |
| C#C/C=C(S)/C=C\OC=N | 52 ± 3 |
| C#CCC(=S)/C=C\OC=N | 63 ± 3 |
| C#C[C@@H]1N[C@H]2OCC=C1S2 | 170 ± 3 |

| isomer | energy |
|---|---|
| CC(=O)[C@@]1(N)P[C@@H]1C | 0 |
| C=CC(N)(P)C(C)=O | 37 ± 2 |
| C=C[C@@]1(N)PO[C@H]1C | 41 ± 2 |
| C=CC(N)(P)C(=C)O | 83 ± 2 |

| isomer | energy |
|---|---|
| OC[C@H]1NCCO[C@@]1(O)F | 0 |
| N[C@@H]1COCCO[C@@]1(O)F | 27 ± 3 |
| C=COCC(N)C(O)(O)F | 39 ± 3 |
| NC(COCCO)C(=O)F | 40 ± 3 |
| [O-][C@@](O)(F)[C@H]1COCC[NH2+]1 | 116 ± 3 |
| N/C(COCCO)=C(/O)F | 119 ± 3 |

| isomer | energy |
|---|---|
| CC1C=C(S(C)=O)C(=O)O1 | 0 |
| Cc1cc([S+](C)O)c([O-])o1 | 59 ± 3 |
| CC(=O)CC(=C=O)S(C)=O | 78 ± 3 |
| C[S+]1OC2(C)CC1=C([O-])O2 | 155 ± 3 |
| [CH2-][S+]1OC(C)(O)CC1=C=O | 177 ± 3 |